Lowest calculated barriers found (electronic energies, gas phase; products apart; closed-shell steps only; machine-learned potential, ±0.8 kcal/mol)

**C=C(/C=C/[Si](C)(C)C)C(N)=O**

| product | barrier (kcal/mol) | reaction energy (kcal/mol) | kind |
|---|---|---|---|
| CC1(/C=C/[Si](C)(C)C)NC1=O | 67.9 | 31.5 |  |
| C=C=CC[Si](C)(C)C.N=C=O | 69.7 | 30.3 | loss of isocyanic acid |
| C=C/C=C/[Si](C)(C)C.N=C=O | 79.8 | 15.6 | loss of isocyanic acid |